Loss of fluoromethane, calculated (gas phase, electronic energies; products apart; closed-shell steps only; from a machine-learned potential)

barrier, reaction energy in kJ/mol
FCC(CF)NF>>CF.FC/C=N\F  437 ± 2  64 ± 2
CCC(N)CCF>>C=C(N)CC.CF  401 ± 9  85 ± 2
CCC(=C=CS)CF>>CCC#CC=S.CF  354 ± 2  96 ± 2
CCN(C)C1(F)CNC1>>CCN=C1CNC1.CF  371 ± 3  89 ± 3
CCC(F)(F)SC>>CCC(F)=S.CF  355 ± 2  103 ± 2
CCC(C)(NF)N(C)N>>CCC(=N)N(C)N.CF  348 ± 3  -134 ± 3
C[C@@H](CO)[C@](C)(N)CF>>CC(=N)C(C)CO.CF  360 ± 9  72 ± 3
FCC(CF)NF>>CF.FC/C=N/F  441 ± 2  66 ± 2